Addition, calculated (gas phase, electronic energies; relative to separate molecules; closed-shell steps only)

reaction energy in kcal/mol
- COC(=O)CF.F → COC(O)(F)CF: -1.2 ± 0.5
- COC(=O)CCF.c1cc[nH]c1 → CO[C@@](O)(CCF)[C@@H]1C=CN=C1: +22.4 ± 0.8
- C#N.COC(=O)CS(C)=O → CO/C([O-])=C\[S+](C)OC=N: +10.4 ± 0.8
- CC(=O)OCS.Nc1ccccc1 → CC(=O)OCSC1C=CC(N)=CC1: +13.2 ± 0.9
- BrC1=NCNC1.NO[C]C1=CC1 → NO[C@@H](C1=CC1)[C@@H]1N=C(Br)CN1: -62.4 ± 0.8
- CC(=O)COC(C)=O.CS → CSC(C)(O)OCC(C)=O: +2.6 ± 0.7
- C#CCOC(C)=O.C=C/C=C\OC → CO/C=C\C(C)C=C=COC(C)=O: -22.5 ± 0.5
- C=COC.COC(C)=O → C=C(OC)OC(C)OC: +9.6 ± 0.4
- COC(=O)Cc1ccc(C)cc1.S → COC(=O)CC1=CC=C(C)C(S)C1: +10.8 ± 0.9
- CC(=O)OCC=O.c1ccoc1 → CC(=O)OCC(=O)C1C=COC1: -12.0 ± 0.5
- CC#CCOC(C)=O.P → CC(=O)OC/C=C(\C)P: -36.2 ± 0.6
- COC(=O)C[SiH3].c1c[nH]cn1 → CO[C@@](O)(C[SiH3])[C@H]1C=NC=N1: +17.7 ± 0.8
- COC(=O)Cc1ccco1.S → COC(=O)CC1=CCC(S)O1: -5.0 ± 0.8
- C=CO.CC#CCOC(C)=O → CC(=O)OC=C=C(C)C(C)O: -23.1 ± 0.4
- Br.CC(=O)OCCO → CC(O)(Br)OCCO: +4.1 ± 0.6